Computed reactant, transition state and product (electronic energies, gas phase; from a machine-learned potential, ±1.4 kJ/mol)

CC(C=O)CC=O → C[C@H]1C=CO[C@@H]1O

Start (Å)
C -1.52 0.16 0.51
C -0.34 -0.65 -0.02
C 0.45 0.05 -1.11
C 1.16 1.28 -0.63
O 1.21 1.63 0.53
C 0.60 -1.08 1.10
O 1.69 -1.55 0.89
H -2.21 0.40 -0.30
H -1.18 1.09 0.96
H -2.07 -0.41 1.26
H -0.72 -1.59 -0.44
H -0.20 0.33 -1.95
H 1.21 -0.61 -1.52
H 1.68 1.87 -1.41
H 0.21 -0.97 2.13

Saddle point (Å), 182 kJ/mol above the start
C -1.64 0.26 0.43
C -0.46 -0.57 -0.07
C 0.40 0.07 -1.16
C 1.09 1.13 -0.55
O 1.17 1.14 0.71
C 0.64 -0.80 0.93
O 1.66 -1.36 0.43
H -2.40 0.34 -0.35
H -1.32 1.26 0.71
H -2.10 -0.21 1.30
H -0.80 -1.56 -0.38
H 0.14 0.07 -2.21
H 1.43 -0.88 -0.69
H 1.65 1.87 -1.12
H 0.51 -0.80 2.01

Product (Å), 8 kJ/mol from the start
C -1.73 0.08 0.41
C -0.41 -0.44 -0.17
C 0.13 0.45 -1.25
C 1.15 1.14 -0.74
O 1.47 0.82 0.55
C 0.74 -0.38 0.86
O 1.59 -1.48 0.81
H -2.50 0.11 -0.36
H -1.60 1.09 0.80
H -2.07 -0.56 1.22
H -0.54 -1.47 -0.49
H -0.28 0.57 -2.24
H 1.89 -1.58 -0.10
H 1.75 1.92 -1.18
H 0.40 -0.30 1.89

Bond lengths, start to saddle to product (Å; atoms in order): C3–H13 1.09, 1.48, 2.93; O5–C6 2.84, 2.02, 1.44; O7–H13 2.63, 1.24, 0.96


CC(C)(C)O/C=C\O → C=C(C)C.O=CCO

Start (Å)
C -1.48 -0.81 1.30
C -0.49 -0.57 0.17
C 0.09 -1.89 -0.32
C -1.15 0.20 -0.96
O 0.53 0.24 0.78
C 1.57 0.61 -0.02
C 1.94 1.88 -0.16
O 1.24 2.90 0.41
H -1.85 0.14 1.68
H -0.99 -1.35 2.12
H -2.32 -1.41 0.95
H 0.63 -2.38 0.48
H -0.72 -2.55 -0.64
H 0.75 -1.75 -1.17
H -1.51 1.16 -0.59
H -2.00 -0.36 -1.36
H -0.45 0.38 -1.77
H 2.16 -0.17 -0.49
H 2.82 2.13 -0.73
H 1.68 3.73 0.20

Saddle point (Å), 196 kJ/mol above the start
C -1.33 -0.28 1.36
C -0.74 -0.64 0.03
C -0.50 -2.09 -0.24
C -0.75 0.28 -1.02
O 1.33 -0.38 0.88
C 1.96 0.28 0.03
C 1.59 1.58 -0.35
O 0.87 2.34 0.55
H -1.30 0.79 1.53
H -0.80 -0.78 2.16
H -2.38 -0.61 1.39
H -0.02 -2.57 0.61
H -1.46 -2.58 -0.42
H 0.13 -2.22 -1.12
H -1.35 1.17 -0.88
H -0.74 -0.12 -2.03
H 0.45 0.85 -1.00
H 2.68 -0.21 -0.65
H 2.19 2.11 -1.07
H 0.65 3.18 0.13

Product (Å), 32 kJ/mol from the start
C -1.59 -0.05 0.77
C -1.11 -0.69 -0.49
C -0.76 -2.15 -0.39
C -0.99 -0.01 -1.64
O 1.80 -0.61 1.23
C 1.96 0.11 0.28
C 1.75 1.60 0.29
O 1.27 2.03 1.53
H -1.84 1.00 0.62
H -0.82 -0.11 1.54
H -2.47 -0.56 1.15
H 0.01 -2.29 0.36
H -1.63 -2.72 -0.07
H -0.41 -2.54 -1.34
H -1.26 1.03 -1.70
H -0.65 -0.50 -2.54
H 1.06 1.82 -0.54
H 2.29 -0.28 -0.69
H 2.72 2.06 0.03
H 1.15 2.98 1.50

Bond lengths, start to saddle to product (Å; atoms in order): C2–O5 1.44, 2.26, 3.39; C4–H17 1.09, 1.32, 2.97; C7–H17 3.24, 1.50, 1.10